Calculated barriers (gas phase, electronic energies; relative to separate molecules; closed-shell steps only; ±0.6 kcal/mol)

Reactions of C/C=C1/CC(=O)C(N)=CN1
→ C=CC1=[NH+]CC(N)=C([O-])C1: activation energy 63 kcal/mol
→ C/C=C1/C=C([O-])C(N)C=[NH+]1: activation energy 73 kcal/mol
→ C/C=C1/CC(O)=C(N)C=N1: activation energy 89 kcal/mol

Reactions of C1N[C@@H]1[C@@H]1CO1.NOC(F)C=S
→ NOC(F)C([S-])[NH+]1CC1C1CO1: activation energy 10 kcal/mol

Reactions of O=C1CC(CO)C(=O)N1
→ C=O.O=C1CC=C(O)N1: activation energy 47 kcal/mol
→ O=C1N=C(O)CC1CO: activation energy 54 kcal/mol
→ O=C1CC(CO)C(O)=N1: activation energy 55 kcal/mol
→ C=C1CC(=O)NC1=O.O: activation energy 61 kcal/mol
→ O=C1N[C@@]2(O)C[C@@H]1CO2: activation energy 63 kcal/mol
→ NC(=O)CC1COC1=O: activation energy 70 kcal/mol
→ O=C1NC(O)=CC1CO: activation energy 80 kcal/mol
→ O=C1CC(CO)=C(O)N1: activation energy 81 kcal/mol
→ NC(=O)C(C=C=O)CO: activation energy 84 kcal/mol
→ C=O.O=C1CCC(=O)N1: activation energy 95 kcal/mol
→ O=C=NC(=O)CCCO: activation energy 108 kcal/mol
→ CC(CO)C(=O)N=C=O: activation energy 108 kcal/mol